Calculated relative energies of isomers, kJ/mol (gas phase, electronic energies; best shapes found; ±1.8 kJ/mol)

isomer,energy
CS[C@@H](C)[C@@](N)(F)CCl,0
CS[C@@H](C)[C@@](F)(Cl)CN,22
CS[C@](F)(CN)[C@@H](C)Cl,34

isomer,energy
O=CNCC=S,0
C=CSNC=O,41
N=COCC=S,78
C=CSC1NO1,278